Easiest calculated reactions found for CC(=N)Br, by partner (gas phase, electronic energies; relative to separate molecules; products apart, ions in contact; ±3 kJ/mol)

| partner | products | barrier (kJ/mol) | reaction energy (kJ/mol) |
|---|---|---|---|
| aniline | Br.CC(=N)Nc1ccccc1 | 88 | -19 |
| methanol | Br.COC(C)=N | 99 | -31 |
| 1,3-butadiene | CC1(Br)CC=CCN1 | 132 | -143 |
| cyclopentadiene | C[C@@]1(Br)N[C@H]2C=C[C@@H]1C2 | 105 | -58 |
| 1-methoxybutadiene | C/C=C\C=[O+]\C.CC#N.[Br-] | 111 | -6 |